Calculated relative energies of isomers, kcal/mol (gas phase, no zero-point energy; best shapes found; ±0.7 kcal/mol)

C1O[C@H]2CC[C@H]2S1 < C=C/C=C/SCO < C1O[C@@H]2C[C@@H](C2)S1 < OCSC1C=CC1
0.0, 5.3, 8.1, 17.3

---

NC1(N)CC=CC1 < C=CCCC(=N)N < N[C@]12CC[C@H](C1)N2
0.0, 3.6, 13.6

---

C=CC1=CC(Br)=C(Cl)CC1=O < C=C(Cl)C1=CC(Br)=CCC1=O < C=C=C1C=C(Br)C(Cl)CC1=O < C#CC1=C(O)CC(Cl)C(Br)=C1 < C=C=C(C=O)/C=C(/Br)C(=C)Cl
0.0, 0.5, 15.3, 20.9, 41.9

---

C=[NH+][N-]C(=C)ONC < C=C(ONC)N1CN1 < CNOC1(C)N2CN21 < CNO/C(C)=[N+]1\C[N-]1
0.0, 0.9, 1.6, 19.7

---

C=C/C(C)=C(\C)C(C)C(C)C < C/C=C(/C)[C@]1(C)[C@@H](C)C1(C)C < CC1=CC[C@]1(C)[C@H](C)C(C)C
0.0, 4.2, 7.3

---

CC/C(C/C(C)=N/O)=C(/O)S < C/C(=N/O)C(C)/C(C)=C(/O)S < C[C@H]1/C(=C(/O)S)C[C@]1(C)NO
0.0, 3.0, 20.1

---

C=C(F)/C=C(\F)CC < C=CC(F)CC(=C)F < C=C(F)CC1(F)CC1
0.0, 4.8, 11.1

---

CC#C[C@H]1COCC[Si@H]1O < C=C(C#CC)[SiH](O)CCO < C=COCC(C#CC)[SiH2]O < CC=C=CCOCC[SiH]=O < CC#CC(COCC)[SiH]=O < C=C=C=CCOCC[SiH2]O
0.0, 6.7, 24.7, 38.3, 40.3, 41.2

---

CC1(C)C(=C=O)C1C#N < CC1(C)C(=C=O)C12C=N2 < CC(C)(C#CO)C1=C=N1
0.0, 50.3, 85.1

---

N[C@@H]1C[C@@H]2NCN[C@H]1C2=S < CN1N[C@H]2C(=S)[C@@H]1C[C@H]2N < CN1NCC(=S)C1CC=N < CN1NC=C(N)CC1C=S < C[N+]1=N[C@H]2[C@H]([S-])[C@@H]1C[C@H]2N
0.0, 24.7, 28.6, 32.5, 40.3